Lowest calculated barriers found (gas phase, no zero-point energy; products apart; machine-learned potential, ±0.7 kcal/mol)

**CC(OS(C)(=O)=O)C(=O)O**

| product | barrier (kcal/mol) | reaction energy (kcal/mol) | kind |
|---|---|---|---|
| C=CC(=O)O.CS(=O)(=O)O | 46.4 | 16.0 |  |
| C=S1(=O)OC(C)C(O)(O)O1 | 59.6 | 52.7 |  |
| CC(OS(C)(=O)=O)=C(O)O | 69.4 | 22.8 |  |
| C=S(=O)(O)OC(C)C(=O)O | 72.4 | 45.2 | [1,3] hydrogen shift |

**SN[C@@]1(Cl)C[C@@]1(Cl)CBr**

| product | barrier (kcal/mol) | reaction energy (kcal/mol) | kind |
|---|---|---|---|
| Cl.[S-]/[NH+]=C1\CC1(Cl)CBr | 34.9 | 33.1 | loss of hydrogen chloride |